Calculated reactions and barriers (electronic energies, gas phase; products apart; closed-shell steps only; from a machine-learned potential)

reactant: C[PH:3][C:2](CCl)=[CH2:1]
product: C[P:3]1[CH2:1][CH:2]1CCl
bonds: broken P3–H4; formed C1–P3, C2–H4
barrier: 226 ± 9 kJ/mol
reaction energy: -25 ± 2 kJ/mol

reactant: C[PH:2]C(CCl)=[CH2:1]
product: C/[P:2]=C(\CCl)[CH3:1]
bonds: broken P2–H3; formed C1–H3
barrier: 238 ± 2 kJ/mol
reaction energy: -12 ± 2 kJ/mol

reactant: CP[C:2](=[CH2:1])[CH2:3][Cl:4]
product: CP[C:2]1([Cl:4])[CH2:1][CH2:3]1
bonds: broken C3–Cl4; formed C1–C3, C2–Cl4
barrier: 266 ± 9 kJ/mol
reaction energy: +20 ± 2 kJ/mol

reactant: C=[C:1]([CH2:2][Cl:3])[PH:4]C
product: C=[C:1]([CH2:2][PH:4]C)[Cl:3]
bonds: broken C1–P4, C2–Cl3; formed C1–Cl3, C2–P4
barrier: 296 ± 2 kJ/mol
reaction energy: -8 ± 2 kJ/mol

reactant: C=[C:1]([CH2:2][Cl:3])[PH:4]C
product: C=[C:1]=[CH2:2].C[PH:4][Cl:3]
bonds: broken C1–P4, C2–Cl3; formed Cl3–P4
barrier: 300 ± 2 kJ/mol
reaction energy: +80 ± 2 kJ/mol

reactant: CPC(=[CH2:1])[CH2:2]Cl
product: CP/C([CH3:1])=[CH:2]\Cl
bonds: broken C2–H3; formed C1–H3
barrier: 308 ± 2 kJ/mol
reaction energy: -10 ± 2 kJ/mol

reactant: C[CH:1](F)[S:2][CH2:3]N=[O:4]
product: C[C:1](F)=[S:2].N(=[CH2:3])[OH:4]
bonds: broken C1–H5, S2–C3; formed O4–H5
barrier: 168 ± 2 kJ/mol
reaction energy: +3 ± 2 kJ/mol

reactant: C[CH:1](F)[S:2]C[N:3]=O
product: C[CH:1](F)[N+:3](=O)C[S-:2]
bonds: broken C1–S2; formed C1–N3
barrier: 227 ± 2 kJ/mol
reaction energy: +60 ± 2 kJ/mol

reactant: O=NCS[CH:2]([CH3:1])[F:3]
product: O=NCS[CH:2]=[CH2:1].[FH:3]
bonds: broken C1–H4, C2–F3; formed F3–H4
barrier: 240 ± 2 kJ/mol
reaction energy: +66 ± 2 kJ/mol

reactant: CC(F)S[CH2:1]N=[O:2]
product: CC(F)S/[CH:1]=N/[OH:2]
bonds: broken C1–H3; formed O2–H3
barrier: 250 ± 2 kJ/mol
reaction energy: -61 ± 2 kJ/mol

reactant: C=C1C[CH:1]([CH2:2][F:3])CO1
product: C=C1C[C:1](=[CH2:2])CO1.[FH:3]
bonds: broken C1–H4, C2–F3; formed F3–H4
barrier: 278 ± 2 kJ/mol
reaction energy: +59 ± 2 kJ/mol

reactant: FCC1C[C:2](=[CH2:1])[O:3]C1
product: FCC(C[C:2]#[CH:1])C[OH:3]
bonds: broken C1–H4, C2–O3; formed O3–H4
barrier: 361 ± 2 kJ/mol
reaction energy: +116 ± 2 kJ/mol

reactant: C=C1OC[CH:2]([CH2:3][F:4])[CH2:1]1
product: C=C1OC[CH:2]([F:4])[CH2:3][CH2:1]1
bonds: broken C1–C2, C3–F4; formed C1–C3, C2–F4
barrier: 375 ± 2 kJ/mol
reaction energy: -7 ± 2 kJ/mol